Loss of ammonia, calculated barrier (electronic energies, gas phase; closed-shell steps only; ±0.5 kcal/mol)

(barrier; kcal/mol)
CC(C=O)ONSN>>CC(C=O)ON=S.N  45
C/C(=C/N)NSN>>C/C(=C/N)N=S.N  54
C=C1BC(=C)C(N)C1>>C=C1BC(=C)C=C1.N  63
N=C(N)C(N)=O>>N.N#CC(N)=O  65
C=C(O)C(CC)ON>>C=C(O)C(=O)CC.N  71
CN(N)C1CC1=S>>C=NC1CC1=S.N  77